Calculated reactions, lowest barriers found (gas phase, electronic energies; products apart; closed-shell steps only; from a machine-learned potential)

# C#CCCC(=O)/N=C\Br
* C#CC=C.O=C=NCBr, reaction energy 15.6 ± 0.6 kcal/mol   barrier 51.0 ± 0.6 kcal/mol
* O=C1CC=C=CC(Br)N1, reaction energy -5.5 ± 0.6 kcal/mol   barrier 52.9 ± 0.6 kcal/mol
* BrC1C=C2CCC(=N1)O2, reaction energy 32.8 ± 0.6 kcal/mol   barrier 67.5 ± 0.6 kcal/mol


# CP(C)CC(=O)/N=C/Oc1ccccc1
* CP(C)CC(=O)N(C=O)c1ccccc1, reaction energy -19.4 ± 1.1 kcal/mol   barrier 45.6 ± 1.1 kcal/mol  ([1,3] shift of a group)
* CP(C)CC(=O)N=C=O.c1ccccc1, reaction energy -7.6 ± 1.1 kcal/mol   barrier 89.2 ± 1.1 kcal/mol


# CC(=O)/N=C\[SiH3]
* C/C(O)=N/C=[SiH2], reaction energy 21.1 ± 0.4 kcal/mol   barrier 42.6 ± 0.4 kcal/mol  ([1,5] hydrogen shift)
* CC1N=C[SiH2]O1, reaction energy -32.1 ± 0.4 kcal/mol   barrier 52.9 ± 0.4 kcal/mol


# C=CC/C=N\C(=O)C[Si](C)(C)C
* C=C/C=C/N=C(\O)C[Si](C)(C)C, reaction energy 1.8 ± 0.8 kcal/mol   barrier 30.4 ± 0.8 kcal/mol  ([1,5] hydrogen shift)
* C=CC/C=N\C(O)=C\[Si](C)(C)C, reaction energy 15.8 ± 0.8 kcal/mol   barrier 63.6 ± 0.9 kcal/mol  ([1,3] hydrogen shift)


# CC(=O)CC(=O)/N=C/C(C)C
* C=C(C)OC(N=C=O)C(C)C, reaction energy 4.0 ± 0.8 kcal/mol   barrier 27.0 ± 0.8 kcal/mol  ([3,3] sigmatropic shift)
* C/C=C/N=C(/CC(C)=O)OC, reaction energy 21.4 ± 0.8 kcal/mol   barrier 88.0 ± 0.8 kcal/mol  ([1,5] shift of a group)


# O=C(COc1ccccc1)/N=C/F
* F[C@@H]1N=C2CO[C@@]3(C=CC=C[C@@H]13)O2, reaction energy 44.7 ± 0.9 kcal/mol   barrier 62.4 ± 1.0 kcal/mol
* F[C@@H]1N=C2COC3=CC=C[C@@H](O2)[C@H]31, reaction energy 69.5 ± 1.0 kcal/mol   barrier 85.5 ± 1.0 kcal/mol


# N/C=N\C(=O)CC1CO1
* N=C/N=C(\O)CC1CO1, reaction energy 7.5 ± 0.6 kcal/mol   barrier 10.1 ± 0.6 kcal/mol  ([1,5] hydrogen shift)
* N/C=N\C(=O)CCC=O, reaction energy -23.9 ± 0.6 kcal/mol   barrier 61.2 ± 2.1 kcal/mol
* CC(=O)CC(=O)/N=C\N, reaction energy -28.1 ± 0.6 kcal/mol   barrier 61.4 ± 2.1 kcal/mol


# O=C(CCO)/N=C/c1ccc(C(F)(F)F)cc1
* C=C(O)/N=C/c1ccc(C(F)(F)F)cc1.C=O, reaction energy 34.5 ± 1.2 kcal/mol   barrier 42.9 ± 1.2 kcal/mol  (loss of formaldehyde)